Lowest calculated barriers found (electronic energies, gas phase; relative to separate molecules; products apart, ions in contact; closed-shell steps only)

Reactions of CC(Cl)=C=C(C)CCl
* CC#C/C(C)=C/Cl.Cl, Ea = 48.4 ± 0.6 kcal/mol, reaction energy 14.1 ± 0.6 kcal/mol  (loss of hydrogen chloride)
* CC#CC(C)(Cl)CCl, Ea = 50.3 ± 0.6 kcal/mol, reaction energy 0.1 ± 0.6 kcal/mol  ([1,3] shift of a group)
* C=C(C#CC)CCl.Cl, Ea = 51.2 ± 0.6 kcal/mol, reaction energy 16.4 ± 0.6 kcal/mol  (loss of hydrogen chloride)
* C=C(C)/C(Cl)=C(/C)Cl, Ea = 52.0 ± 0.6 kcal/mol, reaction energy -11.3 ± 0.6 kcal/mol  ([1,3] shift of a group)
* CC#C/C(C)=C\Cl.Cl, Ea = 52.1 ± 0.6 kcal/mol, reaction energy 14.2 ± 0.6 kcal/mol  (loss of hydrogen chloride)
* C=C=C=C(C)CCl.Cl, Ea = 59.7 ± 0.6 kcal/mol, reaction energy 26.0 ± 0.6 kcal/mol  (loss of hydrogen chloride)
Reactions of COC(C=S)CN
* C=O.NC/C=C/S, Ea = 44.5 ± 0.5 kcal/mol, reaction energy 11.2 ± 0.5 kcal/mol  (loss of formaldehyde)
* CO/C(=C/S)CN, Ea = 45.5 ± 0.5 kcal/mol, reaction energy -3.1 ± 0.5 kcal/mol
* COC1CNSC1, Ea = 61.1 ± 0.5 kcal/mol, reaction energy -8.1 ± 0.5 kcal/mol
* CO.N/C=C/C=S, Ea = 69.5 ± 0.5 kcal/mol, reaction energy 1.7 ± 0.5 kcal/mol  (loss of methanol)
Reactions of C=C[N+]1(N)[BH2-]C1.CC=C1CC1
* C=C[N+]1(NC2(CC)CC2)[BH2-]C1, Ea = 53.6 ± 0.8 kcal/mol, reaction energy -27.5 ± 0.8 kcal/mol  (addition)
* C/C=C1\CC1CC[N+]1(N)[BH2-]C1, Ea = 86.1 ± 0.8 kcal/mol, reaction energy -27.0 ± 0.8 kcal/mol  (addition)
Reactions of CC=C=CN=N.OCC1=NOC1
* C/C=C\C=[N+]=N.O/C=C1/CO[N-]1, Ea = 38.4 ± 0.9 kcal/mol, reaction energy 14.3 ± 2.2 kcal/mol  (hydrogen transfer between molecules)
Reactions of CC1SCC(O)=NN1C
* CC1SCC(=O)NN1C, Ea = 34.7 ± 0.6 kcal/mol, reaction energy -7.2 ± 0.6 kcal/mol  ([1,3] hydrogen shift)
* C=C(O)/N=[N+](/C)C(C)[S-], Ea = 52.0 ± 0.7 kcal/mol, reaction energy 44.6 ± 0.6 kcal/mol  (ring opening)
* C.CC1N=NC(O)=CS1, Ea = 81.0 ± 0.7 kcal/mol, reaction energy 20.6 ± 0.6 kcal/mol  (loss of methane)
* CC1SC=C=NN1C.O, Ea = 81.5 ± 0.6 kcal/mol, reaction energy 54.2 ± 0.6 kcal/mol  (loss of water)
Reactions of CCNCC
* C=C.CCN, Ea = 70.7 ± 0.3 kcal/mol, reaction energy 20.8 ± 0.4 kcal/mol  (loss of ethylene)
* C.C=NCC, Ea = 85.6 ± 2.1 kcal/mol, reaction energy 16.1 ± 0.3 kcal/mol  (loss of methane)
* C/C=N/CC.[H][H], Ea = 105.0 ± 0.3 kcal/mol, reaction energy 26.5 ± 0.3 kcal/mol  (loss of hydrogen)